[R]C1CC1C=C: computed barriers against R (gas phase, no zero-point energy; closed-shell steps only; lowest routes found)

R = 4-chlorophenyl: C=C[C@H]1C[C@@H]1c1ccc(Cl)cc1 → C/C=C\C=C\c1ccc(Cl)cc1

barrier, reaction energy (eV)
R = propynyl, 2.32 ± 0.09, -0.59 ± 0.01
R = 4-chlorophenyl, 2.33 ± 0.09, -0.57 ± 0.04
R = 4-cyanophenyl, 2.34 ± 0.10, -0.56 ± 0.04
R = acetyl, 2.49 ± 0.09, -0.44 ± 0.01
R = carboxy, 2.55 ± 0.09, -0.46 ± 0.01
R = bromo, 2.55 ± 0.09, -0.47 ± 0.02
R = fluoro, 2.55 ± 0.02, -0.53 ± 0.02
R = methoxycarbonyl, 2.56 ± 0.09, -0.46 ± 0.02
R = carbamoyl, 2.58 ± 0.09, -0.40 ± 0.02
R = oxiranyl, 2.58 ± 0.09, -0.46 ± 0.01
R = ethyl, 2.63 ± 0.01, -0.48 ± 0.01
R = methoxymethyl, 2.65 ± 0.01, -0.47 ± 0.01
R = tert-butyl, 2.66 ± 0.02, -0.46 ± 0.02
R = H, 2.66 ± 0.09, -0.42 ± 0.01
R = cyanomethyl, 2.67 ± 0.09, -0.48 ± 0.02
R = trifluoromethoxy, 2.73 ± 0.09, -0.48 ± 0.03
R = aminomethyl, 2.89 ± 0.09, -0.42 ± 0.02